Lowest calculated barriers found (gas phase, no zero-point energy; relative to separate molecules; products apart, ions in contact; closed-shell steps only)

reaction, barrier, reaction energy (kcal/mol)
CCN[SiH2]C1(N)NOCC1=O>>C=O.CCN[SiH2]C(=N)N.[C-]#[O+],28.9 ± 0.8,-14.0 ± 0.8
CCN[SiH2]C1(N)NOCC1=O>>C=C([O-])C(N)([NH+]=O)[SiH2]NCC,45.7 ± 2.1,+39.8 ± 2.1
CCN[SiH2]C1(N)NOCC1=O>>CCN[SiH2]C1([NH3+])[N-]OCC1=O,52.1 ± 0.8,+45.9 ± 0.8
CCN[SiH2]C1(N)NOCC1=O>>CCN[SiH2]C1=NOCC1=O.N,53.6 ± 0.8,-1.8 ± 0.8
CCN[SiH2]C1(N)NOCC1=O>>CCN[SiH2]/C(N)=N/OCC=O,85.3 ± 2.1,-1.0 ± 0.8
CCN[SiH2]C1(N)NOCC1=O>>CCN[SiH2]C(=N)NOCC=O,86.7 ± 0.8,+15.4 ± 0.8
C/C=N/C(N)(N)O>>C/C=N/C(N)=O.N,37.3 ± 0.5,-7.3 ± 0.5
C/C=N/C(N)(N)O>>CC=N.NC(N)=O,40.1 ± 0.5,-7.5 ± 0.5
C/C=N/C(N)(N)O>>C/C=N/C(=N)N.O,40.5 ± 0.5,+6.6 ± 0.5
C/C=N/C(N)(N)O>>C/C=N/C(=N)O.N,52.6 ± 0.5,+8.0 ± 0.5
Br[C@]12O[C@H]1CS2.CNC1=CN1C>>CNC1=C[N+]1(C)C1CSC1=O.[Br-],23.0 ± 0.9,-56.6 ± 1.0
Br[C@]12O[C@H]1CS2.CNC1=CN1C>>CN=C=CN(C)C[C@@H]1O[C@@]1(S)Br,34.2 ± 0.8,-61.5 ± 0.9
C=C1C[C@H]2S[C@@H]12.COCSS>>COCSS[C@]1(C)C[C@H]2S[C@H]21,47.4 ± 0.8,-30.7 ± 0.8
C=C1C[C@H]2S[C@@H]12.COCSS>>COCSSC[C@@H]1C[C@H]2S[C@@H]12,53.4 ± 0.9,-26.0 ± 0.8
CCP(ON)C(Br)C#N>>CCP1ONC(=N)C1Br,60.1 ± 0.6,-4.0 ± 0.6
CCP(ON)C(Br)C#N>>C/C=P\ON.N=C=CBr,63.1 ± 0.6,+53.1 ± 0.6
CCP(ON)C(Br)C#N>>CCP(N=C=CBr)ON,64.2 ± 0.7,+16.4 ± 0.7
CCP(ON)C(Br)C#N>>C/C=P/C(Br)C#N.NO,66.6 ± 0.6,+36.1 ± 0.6
C/C(S)=C1\C\C1=C/O>>CC(=S)C1=C(CO)C1,33.0 ± 0.6,+5.1 ± 0.6